Easiest reactions found, calculated (electronic energies, gas phase; relative to separate molecules; machine-learned potential, ±4 kJ/mol)

{
 "reactant": "Clc1conc1Br.OC1=CCNO1",
 "reactions_kj_mol": [
  {
   "product": "O=C1ONC[C@H]1[C@H]1ON=C(Br)[C@@H]1Cl",
   "barrier": 112,
   "reaction_energy": -141,
   "type": "addition"
  },
  {
   "product": "O=C1ONC[C@H]1[C@@]1(Cl)CON=C1Br",
   "barrier": 138,
   "reaction_energy": -133,
   "type": "addition"
  }
 ]
}